Lowest calculated barriers found (gas phase, electronic energies; reactants and products apart; closed-shell steps only)

C/C=C/P(CC)C(=S)OS

| product | barrier (kcal/mol) | reaction energy (kcal/mol) |
|---|---|---|
| C/C=C/[PH]1(CC)SOC1=S | 27 ± 1 | 15 ± 1 |
| C/C=C/P(CC)C(=[SH+])O[S-] | 33 ± 1 | 18 ± 1 |
| C=C.CC/C=P/C(=S)OS | 54 ± 1 | 32 ± 1 |
| C=C[C@@H]1P(CC)[C@]1(S)OS | 57 ± 1 | 17 ± 1 |

---

C/C=C/C(C)=N/CC

| product | barrier (kcal/mol) | reaction energy (kcal/mol) |
|---|---|---|
| CCN1C(C)=CC1C | 44 ± 1 | 16 ± 1 |
| CC=C=C(C)NCC | 64 ± 1 | 18 ± 1 |
| C=C/C=C(/C)NCC | 66 ± 1 | 4 ± 1 |
| C/C=C/C(C)=N.C=C | 67 ± 1 | 20 ± 1 |
| CC/N=C1\CC1CC | 79 ± 2 | 23 ± 1 |
| CC/C=C(\C)N1CC1 | 98 ± 1 | 20 ± 1 |

---

CO/C(=C/Br)CO

| product | barrier (kcal/mol) | reaction energy (kcal/mol) |
|---|---|---|
| COC1(CBr)CO1 | 62 ± 1 | 6 ± 1 |
| CC(Br)C(=O)CO | 71 ± 1 | -26 ± 1 |
| C=C(OC)C(O)Br | 75 ± 1 | -7 ± 1 |
| C[OH+]/C(=[C-]/Br)CO | 76 ± 1 | 75 ± 1 |
| COC/C(O)=C\Br | 76 ± 1 | -2 ± 1 |
| CO.OC=C=CBr | 86 ± 1 | 31 ± 1 |
| CO/C=C(/Br)CO | 92 ± 1 | 2 ± 1 |

---

O=C(Cl)[C@@]12C[C@@H]1[SiH2]2

| product | barrier (kcal/mol) | reaction energy (kcal/mol) |
|---|---|---|
| ClC1=C2CC2[SiH2]O1 | 27 ± 1 | -5 ± 1 |
| C=CC(=[SiH2])C(=O)Cl | 41 ± 1 | -1 ± 1 |
| [OH+]=C(Cl)[C@]12C[C@@H]1[SiH-]2 | 49 ± 1 | 39 ± 1 |
| C=C1[SiH2]/C1=C(/O)Cl | 86 ± 1 | 20 ± 1 |

---

CN1CN1CO.OC(O)=S

| product | barrier (kcal/mol) | reaction energy (kcal/mol) |
|---|---|---|
| CN1CN1COC(O)=S.O | 52 ± 1 | 2 ± 1 |

---

C=C(CCCl)N(C)N

| product | barrier (kcal/mol) | reaction energy (kcal/mol) |
|---|---|---|
| [CH2-]/[N+](N)=C(\C)CCCl | 51 ± 1 | 28 ± 1 |
| C=CC(=C)N(C)N.Cl | 62 ± 1 | 19 ± 1 |

---

O=C1CC=C1S.OCCNCF

| product | barrier (kcal/mol) | reaction energy (kcal/mol) |
|---|---|---|
| OC1(OCCNCF)CC=C1S | 41 ± 1 | -3 ± 1 |
| OC1=C(S)C(OCCNCF)C1 | 66 ± 1 | -6 ± 1 |

---

C#CSNC.ClC#CCCBr

| product | barrier (kcal/mol) | reaction energy (kcal/mol) |
|---|---|---|
| CNS/C=C/C(Cl)=C=CCBr | 30 ± 1 | -48 ± 1 |
| C#CS(=N/C)/C(Cl)=C/CCBr | 33 ± 1 | -3 ± 1 |
| C=C(SNC)C(Cl)=C=CCBr | 37 ± 1 | -47 ± 1 |